Calculated barriers for different R in [R]C1C(=O)NC(=O)C1COC ([1,3] hydrogen shift) (gas phase, no zero-point energy; closed-shell steps only; lowest routes found; ±0.04 eV)

R = trifluoromethyl: COC[C@H]1C(=O)NC(=O)[C@@H]1C(F)(F)F → COC[C@H]1C(=O)N=C(O)[C@@H]1C(F)(F)F

barrier, eV
COC[C@H]1C(=O)NC(=O)[C@@H]1CC#N → COC[C@H]1C(=O)N=C(O)[C@@H]1CC#N: 2.40
C=C[C@H]1C(=O)NC(=O)[C@@H]1COC → C=C[C@H]1C(O)=NC(=O)[C@@H]1COC: 2.36
COC[C@H]1C(=O)NC(=O)[C@@H]1S → COC[C@H]1C(=O)N=C(O)[C@@H]1S: 2.41
COC[C@H]1C(=O)NC(=O)[C@@H]1C(F)(F)F → COC[C@H]1C(=O)N=C(O)[C@@H]1C(F)(F)F: 2.38
COC[C@H]1C(=O)NC(=O)[C@@H]1C(F)F → COC[C@H]1C(=O)N=C(O)[C@@H]1C(F)F: 2.64
COCC1CC(=O)NC1=O → COCC1CC(O)=NC1=O: 2.34